Calculated start, saddle point and product (electronic energies, gas phase; ±0.7 kcal/mol)

O=C=C1C=C(P)[C@@H]2O[C@]12F → O=C=C=C/C(P)=C\C(=O)F

Reactant (Å):
O 1.80 3.35 -0.56
C 1.29 2.34 -0.32
C 0.71 1.19 -0.04
C 0.01 0.27 -0.94
C -0.41 -0.83 -0.29
P -1.17 -2.32 -0.99
C -0.03 -0.72 1.15
O -0.65 0.43 1.83
C 0.62 0.58 1.31
F 1.59 0.88 2.20
H -0.14 0.48 -1.99
H -2.51 -2.06 -0.61
H -1.33 -1.82 -2.30
H 0.15 -1.57 1.79

Transition state (Å), 16.5 kcal/mol above it:
O 1.29 3.53 -0.35
C 0.94 2.44 -0.25
C 0.53 1.21 -0.01
C -0.01 0.29 -0.91
C -0.33 -0.93 -0.27
P -1.16 -2.38 -0.99
C 0.11 -0.86 1.04
O -0.42 0.78 2.23
C 0.55 0.51 1.43
F 1.83 0.67 1.94
H -0.18 0.49 -1.96
H -2.45 -1.82 -1.12
H -0.81 -2.12 -2.33
H 0.04 -1.62 1.80

Product (Å), at -2.9 kcal/mol:
O 0.83 3.48 -2.28
C 0.53 2.51 -1.70
C 0.39 1.34 -1.15
C -0.44 0.62 -0.39
C -0.13 -0.76 0.02
P -0.33 -2.10 -1.23
C 0.19 -1.10 1.28
O 0.09 1.09 2.27
C 0.29 -0.08 2.34
F 0.64 -0.64 3.52
H -1.41 1.01 -0.05
H -1.55 -1.61 -1.74
H 0.43 -1.45 -2.23
H 0.38 -2.13 1.57

Bond lengths, start to saddle to product (Å; atoms in order): C3–C9 1.49, 1.60, 3.76; C7–O8 1.48, 2.10, 2.40